Easiest reactions found, calculated (electronic energies, gas phase; products apart, ions in contact; closed-shell steps only)

# CCC(N)(SOS)N(C)F
1. CC/C(N)=N\C.S=[O+]S.[F-]; activation energy 174 ± 9 kJ/mol, ΔE = +144 ± 9 kJ/mol
2. C=NC(N)(CC)SOS.F; activation energy 190 ± 3 kJ/mol, ΔE = -142 ± 3 kJ/mol  (loss of hydrogen fluoride)
3. CCC(=N)SOS.CNF; activation energy 229 ± 3 kJ/mol, ΔE = +52 ± 3 kJ/mol

---

# C/C=C(C)\C(C)=C/C=S
1. CC1=C(C)[C@@H]2S[C@@H]2[C@@H]1C; activation energy 129 ± 3 kJ/mol, ΔE = -68 ± 3 kJ/mol
2. CC/C(C)=C(/C)C=C=S; activation energy 143 ± 3 kJ/mol, ΔE = +24 ± 3 kJ/mol  ([1,5] hydrogen shift)
3. C=C1C(C)=C[C@@H](S)[C@@H]1C; activation energy 152 ± 3 kJ/mol, ΔE = -62 ± 3 kJ/mol
4. C[C@@H]1[C@]2(C)C=CS[C@]12C; activation energy 168 ± 3 kJ/mol, ΔE = -32 ± 3 kJ/mol
5. C=C/C(C)=C(/C)CC=S; activation energy 178 ± 3 kJ/mol, ΔE = +30 ± 3 kJ/mol  ([1,5] hydrogen shift)
6. C.C=CC(C)=C=CC=S; activation energy 387 ± 3 kJ/mol, ΔE = +138 ± 3 kJ/mol  (loss of methane)

---

# NC(C#CF)[SiH]1CC1
1. NC=C=C(F)[SiH]1CC1; activation energy 161 ± 2 kJ/mol, ΔE = -89 ± 2 kJ/mol  ([1,3] shift of a group)
2. C#CF.N=C[SiH]1CC1; activation energy 304 ± 2 kJ/mol, ΔE = +101 ± 2 kJ/mol

---

# C=C(O)CCN(C)C
1. CC(=O)CCN(C)C; activation energy 258 ± 2 kJ/mol, ΔE = -31 ± 2 kJ/mol  ([1,3] hydrogen shift)
2. C=CC(=C)O.CNC; activation energy 263 ± 2 kJ/mol, ΔE = +93 ± 2 kJ/mol  (loss of dimethylamine)
3. C#CCCN(C)C.O; activation energy 372 ± 2 kJ/mol, ΔE = +148 ± 2 kJ/mol  (loss of water)
4. C=C=CCN(C)C.O; activation energy 376 ± 2 kJ/mol, ΔE = +139 ± 2 kJ/mol  (loss of water)
5. CN1CCC(C)(O)C1; activation energy 395 ± 3 kJ/mol, ΔE = -60 ± 2 kJ/mol
6. C=C=O.CCN(C)C; activation energy 397 ± 2 kJ/mol, ΔE = +86 ± 2 kJ/mol  (loss of ketene)
7. C=C1CCN(C)C1.O; activation energy 436 ± 2 kJ/mol, ΔE = +15 ± 2 kJ/mol  (loss of water)

---

# C=CCC(C)OO
1. C[C@@H]1C[C@H](C)OO1; activation energy 214 ± 1 kJ/mol, ΔE = -68 ± 1 kJ/mol
2. C=CC.C=COO; activation energy 265 ± 1 kJ/mol, ΔE = +107 ± 1 kJ/mol  (loss of propene)
3. CC1CCCOO1; activation energy 276 ± 1 kJ/mol, ΔE = -68 ± 1 kJ/mol

---

# O=CS[C@@H]1CO[C@H]1F
1. O=CC1CO[CH-][S+]1F; activation energy 188 ± 2 kJ/mol, ΔE = +118 ± 2 kJ/mol
2. C=CSC=O.O=CF; activation energy 232 ± 3 kJ/mol, ΔE = -11 ± 2 kJ/mol  (retro-[2+2] cycloaddition)
3. F[C@@H]1OC[C@H]1S.[C-]#[O+]; activation energy 251 ± 2 kJ/mol, ΔE = +23 ± 2 kJ/mol  (loss of carbon monoxide)
4. F.O=CSC1=COC1; activation energy 257 ± 2 kJ/mol, ΔE = +103 ± 2 kJ/mol  (loss of hydrogen fluoride)
5. FC1C=CO1.OC=S; activation energy 276 ± 2 kJ/mol, ΔE = +141 ± 2 kJ/mol
6. C=O.O=CS/C=C/F; activation energy 298 ± 3 kJ/mol, ΔE = +85 ± 2 kJ/mol  (retro-[2+2] cycloaddition)
7. O=CS/C(=C\F)CO; activation energy 357 ± 2 kJ/mol, ΔE = 0 ± 2 kJ/mol